[1,2] shift of a group: 12 computed examples (gas phase, electronic energies; closed-shell steps only; machine-learned potential)

barrier, reaction energy in eV
CO[NH+]=C=C(N)[O-] | CONC(N)=C=O | 1.62 ± 0.02 | +0.18 ± 0.02
COc1cccc([N+](=O)[O-])c1 | COc1cccc(ON=O)c1 | 2.82 ± 0.03 | +0.09 ± 0.03
CPN(CN)OCN | C[PH](=NCN)OCN | 2.28 ± 0.09 | -1.88 ± 0.02
CC#C/C=N\C(=O)C[N+](=O)[O-] | CC#C/C=N\C(=O)CON=O | 3.02 ± 0.03 | +0.05 ± 0.03
CS(=O)CC(=O)/N=C/[N+](=O)[O-] | CS(=O)CC(=O)/N=C/ON=O | 1.96 ± 0.03 | -0.47 ± 0.03
C/N=C1/C(=O)OC1N=O | C/N=C1/C(=O)OC=[N+]1[O-] | 1.33 ± 0.03 | -0.58 ± 0.03
CC(C)(C)c1cccc([N+](=O)[O-])c1 | CC(C)(C)c1cccc(ON=O)c1 | 2.81 ± 0.04 | +0.10 ± 0.04
O=[N+]([O-])/C=C\Cl | O=NO/C=C\Cl | 2.45 ± 0.02 | -0.19 ± 0.02
CC(=O)/N=C/[N+](=O)[O-] | CC(=O)/N=C/ON=O | 1.93 ± 0.02 | -0.47 ± 0.02
O=C(CCl)/N=C/[N+](=O)[O-] | O=NO/C=N/C(=O)CCl | 1.94 ± 0.03 | -0.47 ± 0.03
O=[N+]([O-])c1ccc(CF)cc1 | O=NOc1ccc(CF)cc1 | 2.82 ± 0.03 | +0.08 ± 0.03
N#Cc1ccc(-c2cccc([N+](=O)[O-])c2)cc1 | N#Cc1ccc(-c2cccc(ON=O)c2)cc1 | 2.80 ± 0.05 | +0.05 ± 0.05